Calculated relative energies of isomers, kJ/mol (gas phase, electronic energies; best shapes found; from a machine-learned potential, ±2 kJ/mol)

| isomer | energy |
|---|---|
| CC1(C)C=C(S)CO1 | 0 |
| COC(C)(C)C=C=S | 86 |
| COC(C)(C)C#CS | 146 |

| isomer | energy |
|---|---|
| C=C[C@@]12NC[C@]1(C)S2 | 0 |
| C=CC1(C)NCC1=S | 8 |
| C=CC(C)(C=S)N=C | 11 |
| C=CC1(C)[C]SCN1 | 94 |